Calculated reaction energies (gas phase, electronic energies; products apart)

C=[N:1][S:2][CH:3](C(C)(C)CON)[NH2:4]>>C=[NH+:1][S-:2].CC(C)(CON)[CH:3]=[NH:4]
broken S2–C3, N4–H5; formed N1–H5
ΔE 1.21 ± 0.03 eV

CC(C)(CON)[CH:3]([S:2]N=[CH2:1])[NH2:4]>>CC(C)(CON)[CH:3]=[NH:4].N([CH3:1])=[S:2]
broken S2–C3, N4–H5; formed C1–H5
ΔE 1.59 ± 0.09 eV

C=NSC(N)[C:1](C)([CH3:2])[CH2:3]ON>>C=NSC(N)[C:1](C)=[CH2:2].NO[CH3:3]
broken C1–C3, C2–H4; formed C3–H4
ΔE 1.12 ± 0.03 eV